Isomers by computed energy, kJ/mol (electronic energies, gas phase; best shapes found; from a machine-learned potential, ±2 kJ/mol)

CC[C@H]1S[C@]1(C)NN < CC[C@H]1S[C@@]1(C)NN < C=C(NN)C(S)CC < C=C(NN)C(C)CS
0, 1, 19, 28